Computed reactions, easiest found (gas phase, no zero-point energy; products apart; closed-shell steps only; from a machine-learned potential)

# C=C=CCP(C)C
→ C=C1C2CP12(C)C: activation energy 38.8 ± 0.5 kcal/mol   reaction energy 29.3 ± 0.5 kcal/mol
→ C=CC=C.C=PC: activation energy 40.9 ± 0.5 kcal/mol   reaction energy 17.4 ± 0.5 kcal/mol
→ C=C/C=C\P(C)C: activation energy 69.8 ± 0.5 kcal/mol   reaction energy -13.8 ± 0.5 kcal/mol

---

# C=C=CCCF
→ C#CC.C=CF: activation energy 59.9 ± 0.4 kcal/mol   reaction energy 23.7 ± 0.4 kcal/mol
→ C=C=CC=C.F: activation energy 61.6 ± 0.4 kcal/mol   reaction energy 9.3 ± 0.4 kcal/mol
→ C=C(F)C1CC1: activation energy 74.0 ± 0.4 kcal/mol   reaction energy -9.1 ± 0.4 kcal/mol
→ FCC1=CCC1: activation energy 94.6 ± 0.5 kcal/mol   reaction energy -3.5 ± 0.4 kcal/mol

---

# CC=C=CCc1ccc(C#N)cc1
→ C[C@@H]1C=CC=C2C=CC(C#N)=C[C@H]21: activation energy 106.5 ± 2.2 kcal/mol   reaction energy -7.0 ± 0.9 kcal/mol

---

# CC=C=CP(C)C
→ C#CCC.C=PC: activation energy 47.2 ± 0.5 kcal/mol   reaction energy 33.8 ± 0.5 kcal/mol
→ C.CC#C/C=P/C: activation energy 79.9 ± 0.5 kcal/mol   reaction energy 22.6 ± 0.5 kcal/mol
→ CCC1=CP(C)C1: activation energy 92.4 ± 0.5 kcal/mol   reaction energy -11.2 ± 0.5 kcal/mol
→ CC1C=CP(C)C1: activation energy 101.3 ± 0.5 kcal/mol   reaction energy -26.3 ± 0.5 kcal/mol

---

# CSCC=C=CS(C)=O
→ C=C/C=C/S(C)=O.C=S: activation energy 43.5 ± 0.6 kcal/mol   reaction energy 13.2 ± 0.6 kcal/mol
→ CSC[CH-]C#C[S+](C)O: activation energy 48.0 ± 0.6 kcal/mol   reaction energy 31.4 ± 0.6 kcal/mol
→ C=C/C(=C\S(C)=O)SC: activation energy 53.9 ± 0.7 kcal/mol   reaction energy -11.7 ± 0.6 kcal/mol
→ [CH2-][S+](O)C=C=CCSC: activation energy 54.1 ± 0.6 kcal/mol   reaction energy 32.0 ± 0.6 kcal/mol
→ CS/C=C/C=C\S(C)=O: activation energy 61.4 ± 0.6 kcal/mol   reaction energy -15.6 ± 0.6 kcal/mol
→ CSC1[CH-]/C1=C/[S+](C)O: activation energy 70.5 ± 0.6 kcal/mol   reaction energy 35.1 ± 0.7 kcal/mol
→ CS/C=C\C=C/S(C)=O: activation energy 71.9 ± 0.6 kcal/mol   reaction energy -13.1 ± 0.6 kcal/mol
→ CS/C=C\C(=O)CSC: activation energy 75.5 ± 0.6 kcal/mol   reaction energy -40.0 ± 0.6 kcal/mol

---

# C[Si](C)(C)CC=C=CCCO
→ C=C/C=C\C[Si](C)(C)C.C=O: activation energy 42.8 ± 0.8 kcal/mol   reaction energy 6.0 ± 0.8 kcal/mol
→ C[Si](C)(C)CCC1=CCCO1: activation energy 62.6 ± 0.8 kcal/mol   reaction energy -24.3 ± 0.8 kcal/mol
→ C.C[Si](C)=CC=C=CCCO: activation energy 91.6 ± 0.8 kcal/mol   reaction energy 45.9 ± 0.8 kcal/mol
→ C=O.CC=C=CC[Si](C)(C)C: activation energy 95.2 ± 0.8 kcal/mol   reaction energy 19.7 ± 0.8 kcal/mol